Calculated reaction energies (electronic energies, gas phase; relative to separate molecules; products apart, ions in contact; closed-shell steps only; machine-learned potential)

Start: COC(F)(S)ONSC
→ COC(=S)ONSC.F: ΔE +1.2 ± 0.6 kcal/mol  (loss of hydrogen fluoride)
→ CO.CSNOC(F)=S: ΔE +11.5 ± 0.6 kcal/mol  (loss of methanol)
→ COC(F)=S.CSNO: ΔE +7.6 ± 0.6 kcal/mol
→ C=S.COC(F)(S)ON: ΔE +18.7 ± 0.6 kcal/mol
→ COC(F)=[SH+].CSN[O-]: ΔE +63.0 ± 2.1 kcal/mol  (dissociation)
Start: CN1CS[C@@H]2C[C@@H]21
→ CN1CC1CC=S: ΔE +14.0 ± 0.5 kcal/mol
→ CC1=CN(C)CS1: ΔE -12.6 ± 0.5 kcal/mol
→ C=C1CN(C)CS1: ΔE -10.6 ± 0.5 kcal/mol
→ C=C1CSCN1C: ΔE -12.0 ± 0.5 kcal/mol
→ CN(CS)C1C=C1: ΔE +40.4 ± 0.5 kcal/mol
→ C[C@@H]1SCN2C[C@@H]12: ΔE -6.7 ± 0.5 kcal/mol
Start: C#CNCCO.C=C(O)N1CO1
→ C=C(NCCO)OC(=C)N1CO1: ΔE -33.5 ± 0.8 kcal/mol  (addition)